Calculated reactions, lowest barriers found (gas phase, electronic energies; reactants and products apart; closed-shell steps only)

Reactant: C/C(N)=C\CCCSN
Product: CC1(N)CCCCSN1
Barrier: 58 ± 1 kcal/mol
Reaction energy: -13 ± 1 kcal/mol

---

Reactant: CC1=CC(C)OC1=O
Product: CC(=O)CC(C)=C=O
Barrier: 56 ± 1 kcal/mol
Reaction energy: 25 ± 1 kcal/mol

Reactant: CC1=CC(C)OC1=O
Product: C/C=C/C1(C)OC1=O
Barrier: 62 ± 1 kcal/mol
Reaction energy: 38 ± 1 kcal/mol

Reactant: CC1=CC(C)OC1=O
Product: C=C/C=C(/C)C(=O)O
Barrier: 71 ± 1 kcal/mol
Reaction energy: 12 ± 1 kcal/mol

---

Reactant: COc1ccc(/C=C\C=N/C(N)=O)cc1
Product: COC1=CC/C(=C\C=C=NC(N)=O)C=C1
Barrier: 52 ± 1 kcal/mol
Reaction energy: 34 ± 1 kcal/mol

---

Reactant: O=c1oocc1S.OC1CS1
Product: O=C(OC1CS1)/C(S)=C\OO
Barrier: 41 ± 1 kcal/mol
Reaction energy: 3 ± 1 kcal/mol

---

Reactant: CO/C=C/C=N\C1CCC1
Product: COC/C=C\N=C1CCC1
Barrier: 36 ± 1 kcal/mol
Reaction energy: 1 ± 1 kcal/mol

Reactant: CO/C=C/C=N\C1CCC1
Product: COC1C=CN1C1CCC1
Barrier: 50 ± 1 kcal/mol
Reaction energy: 22 ± 1 kcal/mol

Reactant: CO/C=C/C=N\C1CCC1
Product: CCC/C=N/C=C=COC
Barrier: 64 ± 1 kcal/mol
Reaction energy: 10 ± 1 kcal/mol

Reactant: CO/C=C/C=N\C1CCC1
Product: COC/C=C\N1[C@@H]2CC[C@@H]21
Barrier: 77 ± 2 kcal/mol
Reaction energy: 26 ± 1 kcal/mol

Reactant: CO/C=C/C=N\C1CCC1
Product: CO[C@@H]1[C@H]2CCCC=N[C@H]21
Barrier: 77 ± 2 kcal/mol
Reaction energy: -7 ± 1 kcal/mol

Reactant: CO/C=C/C=N\C1CCC1
Product: COC1/C=C/N=C/CCC1
Barrier: 78 ± 2 kcal/mol
Reaction energy: 47 ± 1 kcal/mol

---

Reactant: O=C(O)C/N=C/C=C/[SiH3]
Product: C=NC/C=C/[SiH3].O=C=O
Barrier: 57 ± 1 kcal/mol
Reaction energy: 0 ± 1 kcal/mol

Reactant: O=C(O)C/N=C/C=C/[SiH3]
Product: C=C(O)O.N#C/C=C/[SiH3]
Barrier: 63 ± 1 kcal/mol
Reaction energy: 26 ± 1 kcal/mol

Reactant: O=C(O)C/N=C/C=C/[SiH3]
Product: O=C(O)CN/C=C\C=[SiH2]
Barrier: 65 ± 1 kcal/mol
Reaction energy: 19 ± 1 kcal/mol

Reactant: O=C(O)C/N=C/C=C/[SiH3]
Product: O=C(O)CNC=C=C[SiH3]
Barrier: 72 ± 1 kcal/mol
Reaction energy: 18 ± 1 kcal/mol

Reactant: O=C(O)C/N=C/C=C/[SiH3]
Product: C/N=C/C=C/[SiH3].O=C=O
Barrier: 76 ± 1 kcal/mol
Reaction energy: -7 ± 1 kcal/mol

---

Reactant: CNC#CC(=O)C(N)O
Product: CNC=C=C=O.NC=O
Barrier: 38 ± 1 kcal/mol
Reaction energy: -10 ± 1 kcal/mol

Reactant: CNC#CC(=O)C(N)O
Product: CNC=C=C=O.N=CO
Barrier: 38 ± 1 kcal/mol
Reaction energy: 1 ± 1 kcal/mol

Reactant: CNC#CC(=O)C(N)O
Product: CNC#CC(=O)C=O.N
Barrier: 41 ± 1 kcal/mol
Reaction energy: 16 ± 1 kcal/mol

Reactant: CNC#CC(=O)C(N)O
Product: CN=C=C=C(O)C(N)O
Barrier: 48 ± 1 kcal/mol
Reaction energy: 6 ± 1 kcal/mol

Reactant: CNC#CC(=O)C(N)O
Product: CNC#CC(=O)C=N.O
Barrier: 60 ± 1 kcal/mol
Reaction energy: 16 ± 1 kcal/mol

Reactant: CNC#CC(=O)C(N)O
Product: NC(O)C(O)=C=C1CN1
Barrier: 76 ± 1 kcal/mol
Reaction energy: 29 ± 1 kcal/mol

---

Reactant: N#CCC(=O)C#N
Product: [C-]#[N+]C(=O)CC#N
Barrier: 46 ± 1 kcal/mol
Reaction energy: 14 ± 1 kcal/mol

Reactant: N#CCC(=O)C#N
Product: N#C/C=C(/O)C#N
Barrier: 64 ± 1 kcal/mol
Reaction energy: 2 ± 1 kcal/mol

Reactant: N#CCC(=O)C#N
Product: C=C=NC(=O)C#N
Barrier: 70 ± 1 kcal/mol
Reaction energy: 22 ± 1 kcal/mol

Reactant: N#CCC(=O)C#N
Product: N#CC(=O)C=C=N
Barrier: 79 ± 1 kcal/mol
Reaction energy: 14 ± 1 kcal/mol

---

Reactant: COC(=O)CCl.Cc1co[nH][nH]o1
Product: COC(O)(CCl)n1[nH]occ(C)o1
Barrier: 41 ± 1 kcal/mol
Reaction energy: 3 ± 1 kcal/mol

---

Reactant: C[C@@H]1C=C(SCO)[C@H]1F
Product: C/C=C/C(=C/F)SCO
Barrier: 31 ± 1 kcal/mol
Reaction energy: -4 ± 1 kcal/mol

Reactant: C[C@@H]1C=C(SCO)[C@H]1F
Product: C=O.C[C@@H]1CC(=S)[C@H]1F
Barrier: 40 ± 1 kcal/mol
Reaction energy: 16 ± 1 kcal/mol

Reactant: C[C@@H]1C=C(SCO)[C@H]1F
Product: C=O.C[C@@H]1C=C(S)[C@H]1F
Barrier: 55 ± 1 kcal/mol
Reaction energy: 20 ± 1 kcal/mol

---

Reactant: C=C/C=N/C
Product: CN1C=CC1
Barrier: 51 ± 1 kcal/mol
Reaction energy: 22 ± 1 kcal/mol

Reactant: C=C/C=N/C
Product: C=C=CNC
Barrier: 71 ± 1 kcal/mol
Reaction energy: 20 ± 1 kcal/mol

Reactant: C=C/C=N/C
Product: C=N/C=C\C
Barrier: 74 ± 1 kcal/mol
Reaction energy: 1 ± 1 kcal/mol

Reactant: C=C/C=N/C
Product: CC=C=NC
Barrier: 82 ± 1 kcal/mol
Reaction energy: 9 ± 1 kcal/mol

Reactant: C=C/C=N/C
Product: C=N/C=C/C
Barrier: 88 ± 1 kcal/mol
Reaction energy: 1 ± 1 kcal/mol

Reactant: C=C/C=N/C
Product: C=C=CN=C.[H][H]
Barrier: 104 ± 1 kcal/mol
Reaction energy: 53 ± 1 kcal/mol

---

Reactant: C=CC=N
Product: C1=CNC1
Barrier: 51 ± 1 kcal/mol
Reaction energy: 22 ± 1 kcal/mol

Reactant: C=CC=N
Product: C=C=CN
Barrier: 71 ± 1 kcal/mol
Reaction energy: 18 ± 1 kcal/mol

Reactant: C=CC=N
Product: CC1C=N1
Barrier: 75 ± 2 kcal/mol
Reaction energy: 25 ± 1 kcal/mol

Reactant: C=CC=N
Product: C#N.C=C
Barrier: 78 ± 1 kcal/mol
Reaction energy: 13 ± 1 kcal/mol